Easiest reactions found, calculated (gas phase, no zero-point energy; products apart; ±2 kJ/mol)

# CN(C#CS)CCl

| product | barrier (kJ/mol) | reaction energy (kJ/mol) |
|---|---|---|
| C[N+](=C=C[S-])CCl | 171 | +33 |
| C=NC#CS.CCl | 345 | +80 |